Computed reactions and barriers (gas phase, electronic energies; relative to separate molecules; ±0.9 kcal/mol)

C/[CH:1]=[C:2](\C[SH:3])N=C=O>>C[CH2:1][C:2]1(N=C=O)C[S:3]1
broken S3-H4; formed C1-H4, C2-S3
energy change -0.8 kcal/mol, barrier 53.1 kcal/mol

C1=C2ONN2[C:4](=[O:3])O1.O1[C@@H]2C([OH:1])=[CH:2][C@H]12>>C1=C2ONN2[C@:4]([C@H:2]2C(=[O:1])[C@H]3O[C@H]32)([OH:3])O1
broken O1-H5; formed C2-C4, H5-O3
energy change -29.5 kcal/mol, barrier 18.3 kcal/mol

O1[C@@H]2C([OH:1])=[CH:2][C@H]12.O=C1O[CH:3]=[C:4]2ONN12>>O=C1O[C@@H:3]([C@@H:2]2C(=[O:1])[C@H]3O[C@H]32)[C@@H:4]2ONN12
broken O1-H5; formed C2-C3, H5-C4
energy change -70.9 kcal/mol, barrier 25.5 kcal/mol

Clc1n[nH]o[c:4]1=[O:3].OCOC([OH:1])=[S:2]>>OCOC(=[O:1])[S:2][C:4]1([OH:3])ONN=C1Cl
broken O1-H5; formed S2-C4, H5-O3
energy change 0.2 kcal/mol, barrier 12.1 kcal/mol

O=c1o[nH:3]nc1Cl.OCO[C:1](O)=[S:2]>>O=c1o[n:3]([C:1](O)(OCO)[SH:2])nc1Cl
broken N3-H4; formed C1-N3, S2-H4
energy change 4.0 kcal/mol, barrier 30.6 kcal/mol

Clc1n[nH]o[c:3]1=[O:2].OC(=S)OC[OH:1]>>OC(=S)OC[O:1][C:3]1([OH:2])ONN=C1Cl
broken O1-H4; formed O1-C3, H4-O2
energy change 6.8 kcal/mol, barrier 44.8 kcal/mol